Isomers by computed energy, kJ/mol (electronic energies, gas phase; best shapes found; from a machine-learned potential, ±3 kJ/mol)

isomer,energy
C/C=C1/CC(=O)NC1Cl,0
C[C@@H]1C(=O)N=C(Cl)[C@H]1C,13
C[C@@H]1C(=O)N=C(Cl)[C@@H]1C,16
C=C1[C@@H](C)C(O)=N[C@H]1Cl,57
C/C=C(/C)C(Cl)N=C=O,64
C/C=C(/C)C(=O)/N=C/Cl,108
C/C(=C/Cl)C(C)OC#N,159
C/C=C(C)\C(Cl)=N\[C]O,270